Substituent effects on [R]C=CCCl with methanethiol (addition), calculated (gas phase, electronic energies; relative to separate molecules; lowest routes found; ±0.6 kcal/mol)

R = dimethylphosphino: CP(C)/C=C/CCl.CS → CSC(CCl)CP(C)C

R,barrier relative to R = H / kcal/mol,reaction energy / kcal/mol
hydroxymethyl,-1,-24
2-hydroxyethyl,-1,-23
H,0,-26
difluoromethyl,+2,-25
methylsulfinyl,+3,-23
phenyl,+3,-22
cyclobutyl,+4,-21
dimethylphosphino,+4,-22
methoxycarbonyl,+5,-24
hydroxy,+7,-21
2-furyl,+7,-19
fluoromethyl,+8,-24
(R = H: 44 kcal/mol)